Calculated relative energies of isomers, eV (gas phase, electronic energies; best shapes found; ±0.02 eV)

O=C1COC(=S)NCO1  0.00
NC1OC(=O)COC1=S  0.03
N=C1OCC(=O)OC1S  0.13
N=CC1(S)OCC(=O)O1  0.31
O=C1CO[C@]2(S)N[C@@H]2O1  1.05
O=C(CO)OC1NC1=S  1.36
O=C(CO)OC1N=C1S  1.39
O=C(O)COC1(S)C=N1  1.66

C=C(C=N)/C(O)=N/Br  0.00
O/C(=N\Br)C1=CNC1  0.71
O/C(NBr)=C1\C=NC1  1.28

C/N=C/C(C)(O)CBr  0.00
CNC(O)/C(C)=C\Br  0.41
C=C(CBr)C(O)NC  0.45
CN[C@H]1O[C@@]1(C)CBr  0.71

O=C1CC(O)=C=CC(O)C1  0.00
C#CC(O)C/C(O)=C/C=O  0.07
C#CC(O)CC(=O)CC=O  0.22
C#CC(O)CC(=O)/C=C/O  0.31
C=C1OC1CC(=O)CC=O  0.38
C#CC(O)/C=C(\O)CC=O  0.61
O=CCC1CC(O)=C=CO1  0.88

C[Si](N)(Cl)CCS  0.00
CC[Si](S)(Cl)CN  0.42
CS[Si](C)(Cl)CN  0.49
C[Si](Cl)(CN)CS  1.13
C[Si](S)(CN)CCl  1.78
[CH2-][SH+][Si](C)(Cl)CN  3.47

CC(C)=CCC(=N)Br  0.00
CC(C)=C/C=C(/N)Br  0.17
C=C(C)/C=C\C(N)Br  0.47
CC1(C)C=CC1(N)Br  0.61
CC(C)=C/[C-]=C(/[NH3+])Br  2.76